Calculated start, saddle point and product (gas phase, no zero-point energy; machine-learned potential, ±0.6 kcal/mol)

C[S-].N#Cc1ccc(C2CS2)cc1 → CSC(C[S-])c1ccc(C#N)cc1

23
reactant, positions in Å
C -2.258 0.592 -1.382
S -2.756 -1.136 -1.607
C -1.693 -0.315 -0.357
C -0.237 -0.614 -0.356
C 0.439 -0.548 0.866
C 1.805 -0.792 0.916
C 2.505 -1.098 -0.253
C 3.915 -1.357 -0.204
N 5.054 -1.568 -0.172
C 1.832 -1.161 -1.478
C 0.469 -0.925 -1.522
H -1.584 0.979 -2.136
H -3.047 1.259 -1.064
H -2.133 -0.244 0.640
H -0.133 -0.300 1.763
H 2.332 -0.746 1.859
H 2.381 -1.402 -2.377
H -0.067 -1.006 -2.458
C -1.455 2.204 1.966
S -2.108 0.779 2.900
H -2.043 2.405 1.065
H -0.418 2.047 1.647
H -1.472 3.112 2.574

23
transition state, 7.0 kcal/mol above the reactant
C -2.668 0.143 -0.947
S -2.822 -1.622 -1.360
C -1.904 -0.423 0.152
C -0.450 -0.635 0.105
C 0.255 -0.886 1.288
C 1.619 -1.115 1.270
C 2.314 -1.098 0.056
C 3.721 -1.357 0.025
N 4.861 -1.577 -0.002
C 1.625 -0.839 -1.131
C 0.259 -0.610 -1.102
H -2.096 0.728 -1.662
H -3.587 0.629 -0.653
H -2.430 -0.706 1.043
H -0.279 -0.850 2.226
H 2.156 -1.299 2.190
H 2.159 -0.837 -2.070
H -0.279 -0.467 -2.027
C -0.544 2.659 0.605
S -1.687 1.770 1.701
H -0.991 2.837 -0.376
H 0.384 2.099 0.458
H -0.288 3.628 1.035

23
product, -15.4 kcal/mol relative to the reactant
C -2.550 0.076 -0.902
S -2.731 -1.570 -1.647
C -1.778 0.017 0.410
C -0.346 -0.448 0.297
C 0.377 -0.743 1.455
C 1.709 -1.121 1.397
C 2.347 -1.199 0.157
C 3.728 -1.572 0.085
N 4.847 -1.872 0.030
C 1.634 -0.912 -1.010
C 0.297 -0.549 -0.938
H -2.045 0.769 -1.584
H -3.524 0.515 -0.682
H -2.310 -0.661 1.080
H -0.116 -0.662 2.416
H 2.259 -1.351 2.299
H 2.129 -0.990 -1.968
H -0.272 -0.394 -1.842
C -0.785 2.639 0.262
S -1.813 1.617 1.331
H -1.245 2.776 -0.713
H 0.203 2.199 0.141
H -0.687 3.607 0.752

Bond lengths, start to saddle to product (Å; atoms in order): S2–C3 1.83, 2.14, 2.77; C3–S20 3.46, 2.69, 1.85


BrC1CS1 → S=CCBr

7
reactant, positions in Å
C -0.069 0.509 -0.682
S 1.539 0.591 0.161
C 0.020 -0.252 0.578
Br -0.055 -2.164 0.492
H -0.648 1.423 -0.684
H -0.073 -0.061 -1.599
H -0.503 0.103 1.453

7
transition state, 44.2 kcal/mol above the reactant
C -0.394 0.334 -0.585
S 1.959 0.415 0.008
C 0.401 0.043 0.539
Br -0.540 -2.053 0.416
H -1.236 1.018 -0.534
H -0.086 -0.057 -1.541
H 0.065 0.249 1.544

7
product, -0.6 kcal/mol relative to the reactant
C -0.432 -0.081 -0.462
S 2.137 0.686 0.087
C 0.618 0.343 0.503
Br -1.118 -1.820 0.090
H -1.287 0.589 -0.442
H -0.040 -0.190 -1.467
H 0.292 0.418 1.537

Bond lengths, start to saddle to product (Å; atoms in order): C1–S2 1.82, 2.43, 2.74; C3–Br4 1.92, 2.30, 2.80; C1–Br4 2.92, 2.59, 1.95